CN(C)/C=C/S with 12 partners: lowest calculated barriers found (gas phase, no zero-point energy; reactants and products apart; closed-shell steps only; ±0.6 kcal/mol)

| partner | products | barrier (kcal/mol) | reaction energy (kcal/mol) |
|---|---|---|---|
| hydrogen chloride | CN(C)C(Cl)CS | 6.0 | -19.7 |
| vinyl alcohol | C[C@H](O)[C@@H](C=S)N(C)C | 21.3 | -17.1 |
| phenol | CN(C)[C@H](CS)[C@@H]1C=CC=CC1=O | 22.9 | +2.7 |
| hydrogen cyanide | CN(C)C(C=N)C=S | 25.5 | -2.2 |
| 2-methoxybutadiene | C=C(CCC(C=S)N(C)C)OC | 26.0 | -16.8 |
| 1-methoxybutadiene | CO[C@H]1C=CC[C@@H](N(C)C)[C@@H]1S | 26.9 | -33.7 |
| methyl hydroperoxide | CO.C[N+](C)([O-])/C=C/S | 36.8 | -7.3 |
| boron trifluoride | C[N+](C)(C1CS1)[B-](F)(F)F | 38.9 | -25.9 |
| water | CN(C)C(O)CS | 39.2 | -12.5 |
| dimethylamine | CN(C)CC(S)N(C)C | 51.1 | -16.4 |
| ammonia | CN(C)C(N)CS | 53.6 | -12.1 |
| trimethylamine | CNC.CS/C=C/N(C)C | 64.2 | -3.0 |